[1,3] hydrogen shift, calculated reaction energy and barrier (electronic energies, gas phase; closed-shell steps only)

reaction energy, barrier in kcal/mol
C[C@H]1C[C@@H](N)N=C(S)N1>>C[C@H]1C[C@@H](N)N=C([S-])[NH2+]1  20.4 ± 0.6  36.4 ± 0.6
CC(Br)=C=C(S)CP>>C/C(Br)=C\C(=S)CP  -16.7 ± 0.6  43.7 ± 0.6
NCOC(=O)CP(=O)(O)O>>NCOC(=O)CP(=O)([O-])[OH2+]  29.8 ± 0.7  47.9 ± 0.7
C/N=C1\C(Cl)=C(N)NC2CN12>>C/N=C1\C(Cl)=C([NH-])[NH2+]C2CN12  35.8 ± 0.8  51.7 ± 0.8
CC(=S)/C(C)=C(\O)C(N)=O>>CC(=S)/C(C)=C(\O)C(=N)O  13.8 ± 0.7  52.9 ± 0.7
CCCOC(=O)CP(=O)(OC)OC>>CCCOC(=O)C=P(O)(OC)OC  28.9 ± 0.9  56.4 ± 0.9
C=[N+]([O-])O/C([O-])=C/C(F)(F)F>>[CH]N(O)O/C([O-])=C/C(F)(F)F  31.4 ± 0.8  59.4 ± 0.8
CCSCC(N)C(C)=S>>C=C(S)C(N)CSCC  4.0 ± 0.6  61.7 ± 0.7
C#C[C@](F)(C(C)=S)[C@H](O)SC>>C#C[C@](F)(C(=C)S)[C@H](O)SC  5.5 ± 0.8  62.2 ± 0.8
C/C(S)=C(/O)CO>>CC(S)C(=O)CO  -9.0 ± 0.5  63.3 ± 0.5
NC(=O)COC(=O)CON=O>>N/C(O)=C\OC(=O)CON=O  25.1 ± 0.8  64.2 ± 0.8
Nc1ccc(O)o1>>NC1=CCC(=O)O1  -14.7 ± 0.5  64.6 ± 0.5
COC(=O)CC(=O)OC>>COC(=O)/C=C(\O)OC  8.7 ± 0.4  65.5 ± 0.4
COCCOC(=O)C[SiH3]>>COCCO/C(O)=C/[SiH3]  23.1 ± 0.6  67.2 ± 0.6
O=C(C[SiH3])OCBr>>O/C(=C\[SiH3])OCBr  21.5 ± 0.5  67.5 ± 0.5
O=C(O)CC(=O)OCOC(F)(F)F>>O=C(O)/C=C(\O)OCOC(F)(F)F  9.4 ± 0.9  69.1 ± 0.9
CC(=O)COC(=O)COS(C)(=O)=O>>C=S(=O)(O)OCC(=O)OCC(C)=O  49.6 ± 0.9  69.8 ± 0.9
COC(=O)CS>>CO/C(O)=C\S  26.7 ± 0.4  70.2 ± 0.4
CC(=O)Nc1ccc(C)o1>>C=C(O)Nc1ccc(C)o1  24.8 ± 0.7  70.5 ± 0.7
COC(=O)COC(=O)CC(C)=O>>C=C(O)CC(=O)OCC(=O)OC  10.7 ± 0.5  71.1 ± 0.5
C[Si](C)(C)CC(=O)OCCF>>C[Si](C)(C)/C=C(\O)OCCF  24.6 ± 0.8  71.7 ± 0.8
CS(=O)(=O)OCC(=O)OCCO>>C=S(=O)(O)OCC(=O)OCCO  51.2 ± 0.8  73.2 ± 0.8
C=CNC(C)(CN)OCBC>>[CH-]=C[NH2+]C(C)(CN)OCBC  67.6 ± 0.8  73.7 ± 0.8
COC(=O)CCC(C)=O>>COC(=O)C/C=C(/C)O  8.7 ± 0.4  75.5 ± 0.4
O=C(CC1CC1)OC[SiH3]>>O/C(=C\C1CC1)OC[SiH3]  26.4 ± 0.6  77.8 ± 0.6